Calculated barriers (electronic energies, gas phase; closed-shell steps only; from a machine-learned potential, ±0.7 kcal/mol)

B[C@H]1C[C@H]([PH2:1])CC/[C:2]1=[CH:3]/C → B[C@H]1C[C@H]2CC[C@H:2]1[C@@H:3](C)[PH:1]2 (rearrangement): broken P1–H4; formed P1–C3, C2–H4; barrier 100.5 kcal/mol

B[C@H]1C[C@H:1]([PH2:2])[CH2:3]C/C1=C/C → BC(C[CH:1]=[PH:2])/C(=C\C)C[CH3:3] (rearrangement): broken C1–C3, P2–H4; formed C3–H4; barrier 107.8 kcal/mol